Reactions found by calculation (gas phase, electronic energies; from a machine-learned potential, ±2 kJ/mol)

O=[C:1]1[C@H:2]2C[C@:3]1(Br)[C@H:4]2O → O=[C:1]=[C:3](Br)C/[CH:2]=[CH:4]/O (rearrangement): broken C1–C2, C3–C4; Ea = 91 kJ/mol   reaction energy -44 kJ/mol

O=[C:1]1[C@@H:2]2[C@H](O)[C@@:4]1(Br)[CH2:3]2 → O=[C:1]=[C:4](Br)C(O)[CH:2]=[CH2:3] (rearrangement): broken C1–C2, C3–C4; Ea = 134 kJ/mol   reaction energy -30 kJ/mol

O=[C:1]1[C@@H:2]2[C@H](O)[C@@:4]1(Br)[CH2:3]2 → O=[C:1]=[CH:2]C(O)[C:4](Br)=[CH2:3] (rearrangement): broken C1–C4, C2–C3; Ea = 160 kJ/mol   reaction energy -58 kJ/mol